Easiest reactions found, calculated (electronic energies, gas phase; products apart; closed-shell steps only; from a machine-learned potential)

{"reactant": "CCC(O)C(O)=C=O", "reactions_kj_mol": [{"product": "CCC=O.OC#CO", "barrier": 232, "reaction_energy": 205, "error": 2}, {"product": "CC[C@H]1OC(=O)[C@@H]1O", "barrier": 235, "reaction_energy": -98, "error": 1}, {"product": "C[C@H]1[C@H](O)[C@@]1(O)C=O", "barrier": 235, "reaction_energy": -13, "error": 8}, {"product": "CCC=O.O=C=CO", "barrier": 254, "reaction_energy": 83, "error": 1}, {"product": "CC.O=C=C(O)C=O", "barrier": 357, "reaction_energy": 27, "error": 1, "type": "loss of ethane"}]}
{"reactant": "CC(=O)CCOC(S)C=S", "reactions_kj_mol": [{"product": "CC(=O)CCO[C@H]1S[C@H]1S", "barrier": 141, "reaction_energy": -8, "error": 3}, {"product": "CC1(O)CCOC(S)=CS1", "barrier": 141, "reaction_energy": -36, "error": 3}, {"product": "CC1=CCO[C@H](S)[C@H](S)O1", "barrier": 148, "reaction_energy": 13, "error": 3}, {"product": "CC(=O)CCO.S=CC=S", "barrier": 163, "reaction_energy": 50, "error": 3}, {"product": "CC(=O)CC=O.S/C=C/S", "barrier": 177, "reaction_energy": 33, "error": 3}, {"product": "C=CC(C)=O.OC(S)C=S", "barrier": 250, "reaction_energy": 55, "error": 3}, {"product": "CC(=O)CCO/C(S)=C/S", "barrier": 259, "reaction_energy": -5, "error": 3, "type": "[1,3] hydrogen shift"}]}
{"reactant": "S[C@H]1C=C=C2N=C[SiH2][C@H]2O1", "reactions_kj_mol": [{"product": "O=C[SiH2]/C=N\\C#C/C=C\\S", "barrier": 122, "reaction_energy": 4, "error": 3}, {"product": "C#CC1=C[SiH2]C=N1.O=CS", "barrier": 129, "reaction_energy": -23, "error": 3, "type": "retro-[4+2] cycloaddition"}, {"product": "OC1[SiH2]C=NC1=C=CC=S", "barrier": 159, "reaction_energy": -54, "error": 3}, {"product": "C#C[C@@H]1N=C[SiH2][C@H]1OC=S", "barrier": 168, "reaction_energy": -50, "error": 9}, {"product": "C#CC1=NC[SiH2]C1OC=S", "barrier": 198, "reaction_energy": -69, "error": 9}, {"product": "S=C[C@H]1C=C2N=C[SiH2][C@H]2O1", "barrier": 215, "reaction_energy": -119, "error": 3}]}
{"reactant": "C=NC(/N=C/C)OC", "reactions_kj_mol": [{"product": "C#N.CC/N=C\\OC", "barrier": 170, "reaction_energy": 25, "error": 3, "type": "loss of hydrogen cyanide"}, {"product": "C/C=N/C=N/C.C=O", "barrier": 182, "reaction_energy": 34, "error": 2, "type": "loss of formaldehyde"}, {"product": "C/C=N/C=N\\C.C=O", "barrier": 192, "reaction_energy": 40, "error": 2, "type": "loss of formaldehyde"}, {"product": "C=N/C=N\\CC.C=O", "barrier": 198, "reaction_energy": 59, "error": 2, "type": "loss of formaldehyde"}, {"product": "C=CNC(N=C)OC", "barrier": 291, "reaction_energy": 17, "error": 2, "type": "[1,3] hydrogen shift"}, {"product": "C=C/N=C\\OC.C=N", "barrier": 293, "reaction_energy": 90, "error": 2}, {"product": "C=N/C(=N\\[C]C)OC.[H][H]", "barrier": 313, "reaction_energy": 257, "error": 2, "type": "loss of hydrogen"}, {"product": "COC1N=C(C)CN1", "barrier": 357, "reaction_energy": -95, "error": 3}, {"product": "CO[C@H]1N=C[C@H](C)N1", "barrier": 358, "reaction_energy": -79, "error": 3}]}